Loss of hydrogen chloride, calculated (gas phase, no zero-point energy; products apart; closed-shell steps only)

barrier, reaction energy in eV
C=C/C=C/C(N)Cl | C=C/C=C/C=N.Cl | 1.06 ± 0.02 | 0.59 ± 0.02
CCCC(=C=O)CC(N)Cl | CCCC(=C=O)/C=C\N.Cl | 3.20 ± 0.03 | 0.70 ± 0.03
CCC(SC)/C(Cl)=C(\C)S | CCC(SC)C(C)=C=S.Cl | 2.99 ± 0.03 | 0.81 ± 0.03
C[C@H](CCl)S[C@@](C)(N)F | C[C@@H]1CN[C@@](C)(F)S1.Cl | 2.68 ± 0.03 | 0.24 ± 0.03
C=C=C/C(N)=C(\S)Cl | C=C=CC(N)=C=S.Cl | 2.35 ± 0.02 | 1.14 ± 0.02
C[C@H](CCl)S[C@@](C)(N)F | C=C(C)SC(C)(N)F.Cl | 2.99 ± 0.03 | 0.80 ± 0.03
O=C1CC(CCl)C=C(Cl)O1 | C=C1C=C(Cl)OC(=O)C1.Cl | 2.69 ± 0.03 | 0.58 ± 0.03
C=C(Cl)CCl | C#CCCl.Cl | 3.35 ± 0.02 | 1.43 ± 0.02
CCCC=C=C=C(C)Cl | C=C=C=C=CCCC.Cl | 2.69 ± 0.03 | 1.20 ± 0.03
C=C(S)C(O)(Cl)C(C)(C)OC | COC(C)(C)C(=O)C(C)=S.Cl | 2.01 ± 0.03 | 0.19 ± 0.03